Calculated start, saddle point and product (gas phase, electronic energies; machine-learned potential, ±0.6 kcal/mol)

COC(=O)C([SiH3])[SiH2]C → CO/C(=C/[SiH3])O[SiH2]C ([1,3] shift of a group)

Reactant (Å):
C 1.6 1.5 -2.2
O 0.8 1.5 -1.0
C 0.7 0.3 -0.4
O 1.3 -0.7 -0.8
C -0.2 0.3 0.8
Si 0.8 0.4 2.4
Si -1.3 -1.2 0.8
C -2.0 -1.6 -0.9
H 1.2 0.8 -2.9
H 1.6 2.6 -2.5
H 2.6 1.2 -1.9
H -0.8 1.2 0.7
H 1.6 1.7 2.3
H -0.1 0.5 3.5
H 1.7 -0.7 2.5
H -0.5 -2.3 1.3
H -2.4 -0.9 1.8
H -2.6 -0.8 -1.2
H -2.6 -2.5 -0.8
H -1.2 -1.8 -1.6

Transition state (Å), 31.1 kcal/mol above it:
C 1.7 0.9 -2.3
O 1.0 1.5 -1.1
C 0.6 0.6 -0.2
O 0.9 -0.6 -0.4
C -0.3 0.9 0.8
Si 0.3 0.7 2.6
Si -0.6 -1.3 0.5
C -1.9 -1.3 -0.9
H 1.1 0.2 -2.8
H 1.8 1.8 -2.9
H 2.6 0.5 -2.0
H -0.9 1.8 0.7
H 1.2 1.8 3.0
H -0.8 0.7 3.5
H 1.1 -0.5 2.7
H 0.0 -2.6 0.6
H -1.4 -1.3 1.8
H -2.4 -0.4 -1.0
H -2.6 -2.1 -0.7
H -1.4 -1.5 -1.9

Product (Å), at 6.6 kcal/mol:
C 1.1 0.6 -2.4
O 0.6 1.4 -1.3
C 0.5 0.8 -0.1
O 0.8 -0.5 -0.1
C 0.3 1.6 1.0
Si 0.3 1.1 2.7
Si -0.3 -1.6 0.3
C -1.7 -1.5 -1.0
H 0.5 -0.3 -2.6
H 1.2 1.3 -3.2
H 2.2 0.3 -2.1
H 0.1 2.6 0.8
H 0.9 2.1 3.5
H -1.0 0.8 3.3
H 1.2 -0.2 2.9
H 0.4 -2.9 0.2
H -0.9 -1.4 1.6
H -2.2 -0.5 -1.0
H -2.5 -2.2 -0.7
H -1.4 -1.7 -2.0

Bond lengths, start to saddle to product (Å; atoms in order): C5–Si7 1.89, 2.24, 3.36; O4–Si7 3.10, 1.87, 1.66


C=C(SC)C1C=CC1 → C=C/C=C/C(=C)SC (ring opening)

Reactant (Å):
C -0.1 0.0 1.6
C 0.2 0.4 0.3
S 1.7 1.0 -0.3
C 2.8 0.8 1.1
C -0.8 0.3 -0.8
C -2.2 -0.1 -0.5
C -2.2 -1.2 -1.3
C -0.8 -0.9 -1.7
H -1.1 -0.3 1.8
H 0.7 0.0 2.3
H 2.9 -0.2 1.5
H 2.4 1.4 2.0
H 3.8 1.2 0.8
H -0.8 1.3 -1.4
H -3.0 0.3 0.2
H -2.9 -1.9 -1.5
H -0.0 -1.7 -1.4
H -0.6 -0.7 -2.8

Transition state (Å), 29.5 kcal/mol above it:
C 0.1 -0.1 1.6
C 0.3 0.4 0.3
S 1.6 1.5 -0.1
C 2.7 1.3 1.3
C -0.7 0.2 -0.7
C -2.1 -0.2 -0.5
C -2.3 -1.1 -1.4
C -1.1 -1.5 -1.9
H -0.7 -0.8 1.7
H 0.8 0.0 2.4
H 3.0 0.3 1.5
H 2.3 1.8 2.2
H 3.6 1.9 1.0
H -0.5 0.7 -1.7
H -2.7 0.2 0.4
H -3.3 -1.4 -1.8
H -0.4 -2.0 -1.2
H -0.9 -1.7 -3.0

Product (Å), at -9.5 kcal/mol:
C 0.2 -0.1 1.8
C 0.5 0.3 0.6
S 1.7 1.6 0.2
C 2.4 1.9 1.8
C -0.2 -0.2 -0.6
C -1.5 -0.5 -0.6
C -2.2 -1.1 -1.8
C -1.6 -1.8 -2.8
H -0.5 -0.9 1.9
H 0.7 0.3 2.7
H 2.9 1.0 2.2
H 1.7 2.3 2.5
H 3.2 2.6 1.6
H 0.4 -0.2 -1.5
H -2.1 -0.4 0.3
H -3.2 -0.9 -1.9
H -0.5 -2.1 -2.7
H -2.1 -2.2 -3.6

Bond lengths, start to saddle to product (Å; atoms in order): C5–C8 1.57, 2.15, 3.04